Calculated relative energies of isomers, kcal/mol (electronic energies, gas phase; best shapes found; from a machine-learned potential, ±0.5 kcal/mol)

C[SiH2]C1=CCCO1  0.0
C[SiH2]/C=C/CC=O  1.8
C/C=C\C(=O)[SiH2]C  4.1
C[SiH2]C1=C[CH-]C[OH+]1  70.0